Calculated reactions and barriers (electronic energies, gas phase; reactants and products apart; closed-shell steps only)

C=C(CC)[CH2:1][CH:2](SSC)[Cl:3] → C=C(CC)/[CH:1]=[CH:2]/SSC.[ClH:3] (loss of hydrogen chloride): broken C1–H4, C2–Cl3; formed Cl3–H4; barrier 45.2 ± 0.7 kcal/mol, ΔE +12.1 ± 0.7 kcal/mol

C=C(CC)C[CH:1](Cl)[S:2][S:3]C → C=C(CC)C[C:1](Cl)=[S:2].C[SH:3] (loss of methanethiol): broken C1–H4, S2–S3; formed S3–H4; barrier 71.1 ± 0.7 kcal/mol, ΔE +23.8 ± 0.7 kcal/mol

CCC(=[CH2:1])[CH2:2][CH:3](Cl)[S:4][S:5]C → CCC([CH2:1][S:5]C)=[CH2:2].Cl[CH:3]=[S:4] (fragmentation): broken C2–C3, S4–S5; formed C1–S5; barrier 72.4 ± 2.1 kcal/mol, ΔE +27.4 ± 0.7 kcal/mol

C=C(CC)CC(Cl)[S:1][S:2][CH3:3] → C=C(CC)CC(Cl)[SH:1].[S:2]=[CH2:3] (fragmentation): broken S1–S2, C3–H4; formed S1–H4; barrier 74.3 ± 0.7 kcal/mol, ΔE +32.4 ± 0.7 kcal/mol

C[C@@H]1C[C:1](C)=N[C@H:2]1[O:3]C#[N:4] → C[C@@H]1C[C@@:1](C)([N:4]=C=[O:3])N=[CH:2]1 ([3,3] sigmatropic shift): broken C2–O3; formed C1–N4; barrier 17.9 ± 0.7 kcal/mol, ΔE -20.6 ± 0.7 kcal/mol

C[C@H]1[C@H](OC#N)N=[C:2]([CH3:1])[CH2:3]1 → CC(C(N=[C:2]=[CH2:1])OC#N)[CH3:3] (rearrangement): broken C1–H4, C2–C3; formed C3–H4; barrier 102.5 ± 0.7 kcal/mol, ΔE +31.1 ± 0.7 kcal/mol

C1O[PH:1][C@@H]2O[C@H]12.S[C:2]1=[C:3](Cl)SC1 → S[C@@:2]1([P:1]2OC[C@H]3O[C@H]32)CS[C@H:3]1Cl (addition): broken P1–H4; formed P1–C2, H4–C3; barrier 45.4 ± 0.8 kcal/mol, ΔE -27.7 ± 0.8 kcal/mol

C1OP[C@H:1]2[C@@H]1[O:2]2.ClC1=C([SH:3])C[S:4]1 → ClC1=C([S-:3])C[S+:4]1[CH:1]1POCC1[OH:2] (two become one): broken C1–O2, S3–H5; formed C1–S4, O2–H5; barrier 46.7 ± 0.8 kcal/mol, ΔE -7.9 ± 0.8 kcal/mol

CO[CH2:2]/[CH:1]=[O+]/CC(F)F → C/[O+]=[CH:2]/[CH2:1]OCC(F)F ([1,2] hydrogen shift): broken C2–H3; formed C1–H3; barrier 13.2 ± 0.6 kcal/mol, ΔE -2.7 ± 0.6 kcal/mol

COC/[CH:1]=[O+]/C[CH:2](F)F → COC[CH2:1]OC[C+:2](F)F ([1,4] hydrogen shift): broken C2–H3; formed C1–H3; barrier 43.6 ± 0.6 kcal/mol, ΔE +33.0 ± 0.6 kcal/mol

ClCCC/C(=C/C=[CH2:1])[S:2][NH2:3] → ClCCCC(/C=C\[CH2:1][NH2:3])=[S:2] ([1,5] shift of a group): broken S2–N3; formed C1–N3; barrier 46.9 ± 0.7 kcal/mol, ΔE -2.3 ± 0.7 kcal/mol

C=C/[CH:1]=C(\SN)[CH2:2][CH2:3][CH2:4]Cl → C=C[CH2:1]C(SN)=[CH2:2].Cl[CH:4]=[CH2:3] (fragmentation): broken C2–C3, C4–H5; formed C1–H5; barrier 63.4 ± 0.7 kcal/mol, ΔE +30.9 ± 0.7 kcal/mol

C=[CH:1]/C=C(/CCCCl)[S:2][NH2:3] → C=[C:1]=CC(CCCCl)=[S:2].[NH3:3] (loss of ammonia): broken C1–H4, S2–N3; formed N3–H4; barrier 70.5 ± 2.1 kcal/mol, ΔE +18.1 ± 0.7 kcal/mol

C=C/[CH:1]=[C:2](/CC[CH2:3]Cl)SN → C=C[C@@H:1]1[C@@H:2](SN)CC[C@@H:3]1Cl (rearrangement): broken C3–H4; formed C1–C3, C2–H4; barrier 105.0 ± 0.7 kcal/mol, ΔE -12.4 ± 0.7 kcal/mol

CC/[N:1]=C/C(=O)[CH:2](S)[SiH2:3]C → CC/[N+:1](=C/C([O-])=[CH:2]/S)[SiH2:3]C ([1,4] shift of a group): broken C2–Si3; formed N1–Si3; barrier 31.1 ± 0.7 kcal/mol, ΔE +18.5 ± 0.7 kcal/mol

CC/[N:1]=C/[C:2](=O)[CH:3]([SiH2]C)[SH:4] → CC[NH:1]C=[C:2]=O.C[SiH2][CH:3]=[S:4] (fragmentation): broken C2–C3, S4–H5; formed N1–H5; barrier 52.0 ± 0.7 kcal/mol, ΔE +46.2 ± 0.7 kcal/mol

CC/N=C/[C:1](=O)[CH:2]([SiH2]C)[SH:3] → CC/N=C/[CH:1]=O.C[SiH2][CH:2]=[S:3] (fragmentation): broken C1–C2, S3–H4; formed C1–H4; barrier 80.7 ± 2.1 kcal/mol, ΔE +33.5 ± 0.7 kcal/mol

CC[C@]1(C)[C@H:1]([OH:2])[N:3]1O → CCC(C)([CH:1]=[O:2])[NH:3]O (rearrangement): broken C1–N3, O2–H4; formed N3–H4; barrier 43.2 ± 0.6 kcal/mol, ΔE -15.3 ± 0.6 kcal/mol

CC([C@@](C)(O)N1[CH2:2][Si@H:3]1C)=[C:1]=S → CC1=[C:1]([S-])[Si@H:3](C)[N+](=[CH2:2])[C@]1(C)O ([1,5] shift of a group): broken C2–Si3; formed C1–Si3; barrier 19.3 ± 0.8 kcal/mol, ΔE -20.5 ± 0.8 kcal/mol

CC(=C=S)[C@@:1](C)([OH:2])[N:3]1C[Si@H]1C → CC(=C=S)[C:1](C)=[O:2].C[SiH]1C[NH:3]1 (fragmentation): broken C1–N3, O2–H4; formed N3–H4; barrier 40.3 ± 0.8 kcal/mol, ΔE +6.8 ± 0.8 kcal/mol

C[Si@@H]1CN1[C@@](C)([C:1](C)=[C:2]=S)[OH:3] → C[Si@@H]1CN1[C@@]1(C)[C@H:1](C)[C:2](=S)[O:3]1 (rearrangement): broken O3–H4; formed C1–H4, C2–O3; barrier 68.7 ± 0.8 kcal/mol, ΔE -14.7 ± 0.8 kcal/mol

C[C@H]1[C@@H](OCl)[N:4]=C[N:3]1[O:2][CH3:1] → C[C@H]1[C@@H](OCl)[NH:4]C=[N:3]1.[CH2:1]=[O:2] (loss of formaldehyde): broken C1–H5, O2–N3; formed N4–H5; barrier 43.4 ± 0.7 kcal/mol, ΔE -26.0 ± 0.7 kcal/mol

S=CC(NCC=[S:2])=[CH2:1] → [S-]/C=C1/NCC=[S+:2][CH2:1]1 (ring closure (ring of 6)): formed C1–S2; barrier 20.5 ± 0.6 kcal/mol, ΔE +15.2 ± 2.1 kcal/mol

C(C(NC[CH:3]=[S:4])=[CH2:1])=[S:2] → C1=C2NC[CH:3]([CH2:1]2)[S:4][S:2]1 (rearrangement): formed C1–C3, S2–S4; barrier 26.8 ± 0.6 kcal/mol, ΔE -3.4 ± 0.6 kcal/mol

S=[CH:2]C(NC[CH:3]=[S:4])=[CH2:1] → S=[C:2]=C1NC[CH2:3][S:4][CH2:1]1 (rearrangement): broken C2–H5; formed C1–S4, C3–H5; barrier 52.3 ± 0.6 kcal/mol, ΔE -5.8 ± 0.6 kcal/mol

S=[CH:3]CNC(C=[S:2])=[CH2:1] → S=[C:3]1CNC([CH3:1])=C[S:2]1 (rearrangement): broken C3–H4; formed C1–H4, S2–C3; barrier 56.6 ± 0.6 kcal/mol, ΔE -25.4 ± 0.6 kcal/mol

C=C(F)C(C)(Cl)C(=[NH:1])[OH:2] → C=C(F)C(C)(Cl)C([NH2:1])=[O:2] ([1,3] hydrogen shift): broken O2–H3; formed N1–H3; barrier 36.3 ± 0.6 kcal/mol, ΔE -12.6 ± 0.6 kcal/mol

C[C:2](Cl)(C(F)=[CH2:1])[C:3](=N)[OH:4] → C/[C:2](Cl)=C(/F)[CH3:1].N=[C:3]=[O:4] (loss of isocyanic acid): broken C2–C3, O4–H5; formed C1–H5; barrier 48.8 ± 0.6 kcal/mol, ΔE +0.5 ± 0.6 kcal/mol

C[C:2](Cl)(C(F)=[CH2:1])[C:3](O)=[NH:4] → C/[C:2](Cl)=C(\F)[CH3:1].O[C:3]#[N:4] (fragmentation): broken C2–C3, N4–H5; formed C1–H5; barrier 58.2 ± 0.7 kcal/mol, ΔE +24.0 ± 0.6 kcal/mol

C=C(F)[C:1](C(=N)O)([CH3:2])[Cl:3] → C=C(F)[C:1](C(=N)O)=[CH2:2].[ClH:3] (loss of hydrogen chloride): broken C1–Cl3, C2–H4; formed Cl3–H4; barrier 58.9 ± 0.7 kcal/mol, ΔE +14.9 ± 0.6 kcal/mol

C=C(F)C(C)(Cl)[C:1](=[NH:2])[OH:3] → C=C(F)C(C)(Cl)[C:1]#[N:2].[OH2:3] (loss of water): broken C1–O3, N2–H4; formed O3–H4; barrier 68.1 ± 0.6 kcal/mol, ΔE +12.9 ± 0.6 kcal/mol

CC(Cl)(C(O)=[NH:3])[C:2](F)=[CH2:1] → C[C@]1(Cl)C(O)=[N:3][C@@:2]1(F)[CH3:1] (rearrangement): broken N3–H4; formed C1–H4, C2–N3; barrier 83.1 ± 0.6 kcal/mol, ΔE -1.2 ± 0.6 kcal/mol

COc1c[o:1][c:2](Cl)[cH:3]1 → COC(C=[O:1])=[C:3]=[CH:2]Cl (rearrangement): broken O1–C2, C3–H4; formed C2–H4; barrier 92.1 ± 0.6 kcal/mol, ΔE +25.8 ± 0.6 kcal/mol

Cl[c:3]1cc(O[CH3:1])[cH:2]o1 → Cl[C@H:3]1C=C2O[CH2:1][C@@H:2]2O1 (rearrangement): broken C1–H4; formed C1–C2, C3–H4; barrier 111.5 ± 0.6 kcal/mol, ΔE +29.5 ± 0.6 kcal/mol